Computed activation energies (gas phase, no zero-point energy)

reactant: CCN(C)C1=C(N)N1
product: CCN(C)[C]C(=N)N
barrier: 3.5 ± 0.6 kcal/mol

reactant: CCN(C)C1=C(N)N1
product: CCN(C)C1=NC1N
barrier: 58.5 ± 0.6 kcal/mol

reactant: C[C@@]1(Br)C(S)=NO[Si@H]1N
product: C[C@@]1(Br)C(=S)NO[Si@H]1N
barrier: 31.9 ± 0.7 kcal/mol

reactant: C[C@@]1(Br)C(S)=NO[Si@H]1N
product: C/C(=C(\S)N=O)[SiH](N)Br
barrier: 32.1 ± 0.6 kcal/mol

reactant: C[C@@]1(Br)C(S)=NO[Si@H]1N
product: Br.C=C1C(S)=NO[SiH]1N
barrier: 50.5 ± 2.1 kcal/mol

reactant: C[C@@]1(Br)C(S)=NO[Si@H]1N
product: N[Si@@H]1ON=C(S)[C@H]1CBr
barrier: 67.3 ± 0.6 kcal/mol

reactant: CSC#CC(Br)=C1[C@@H]2[C@@H]1N2O
product: CSC#CC(Br)=C=C/C=N/O
barrier: 15.2 ± 0.8 kcal/mol

reactant: CSC#CC(Br)=C1[C@@H]2[C@@H]1N2O
product: CSC=C=C(Br)C1=C2C1N2O
barrier: 52.5 ± 0.8 kcal/mol

reactant: CSC#CC(Br)=C1[C@@H]2[C@@H]1N2O
product: CSC#C/C(Br)=C1/CC1N=O
barrier: 65.2 ± 0.8 kcal/mol

reactant: CSC#CC(Br)=C1[C@@H]2[C@@H]1N2O
product: CSC#C/C(Br)=C1\CC1N=O
barrier: 65.3 ± 0.8 kcal/mol